[3,3] sigmatropic shift, calculated barrier (gas phase, electronic energies)

(barrier; kcal/mol)
CCC#COCN=S → C=NSC(=C=O)CC: 2.8 ± 2.1
C/C=C(\C)C(N)O/C(F)=C\O → C/C(=C\N)[C@@H](C)[C@H](O)C(=O)F: 10.2 ± 0.8
C/C=C(\C)C(N)O/C(F)=C\O → C/C(=C/N)[C@@H](C)[C@H](O)C(=O)F: 14.9 ± 0.8
COC1=CC=C=NC(=O)O1 → COC(=O)C1C=C1N=C=O: 16.8 ± 0.7
CC(=O)ON1C=CCOP1C → CC(=O)OC1C=NP(C)OC1: 31.9 ± 0.8
C=C1OC(C)C(=S)C(=O)C1=O → C/C=C1\SCC(=O)C(=O)C1=O: 33.5 ± 0.8
C=CNC/C(=C/C)CO → C=C(CO)C(C)CC=N: 34.8 ± 0.6
C#CC(C)(C=C=NC)CC#N → C#C/C(C)=C/C(N=C=C)=N/C: 46.0 ± 0.8
CC#CC1CC(=S)/C1=C\C → CC=C=C1CC=C=C(C)S1: 49.7 ± 0.8
C#CC(C)(C=C=NC)CC#N → C=C=NC=C=C(C)C=C=NC: 54.5 ± 0.8